[R]C1=CC(=O)NC1=O with hydrogen sulfide (addition): calculated barriers against R (gas phase, no zero-point energy; relative to separate molecules; lowest routes found)

R = cyclopropyl: O=C1C=C(C2CC2)C(=O)N1.S → O=C1CC(S)(C2CC2)C(=O)N1

R,barrier / kcal/mol,reaction energy / kcal/mol
acetyl,49 ± 2,-21 ± 1
mercapto,45 ± 2,-14 ± 1
formyl,48 ± 2,-22 ± 1
chloromethyl,48 ± 1,-22 ± 1
chloro,45 ± 2,-20 ± 1
cyclopropyl,46 ± 1,-17 ± 1
H,50 ± 1,-21 ± 1
fluoro,50 ± 1,-23 ± 1
ethyl,48 ± 1,-19 ± 1